Calculated barriers (gas phase, no zero-point energy; machine-learned potential)

Start: CC(=O)OC1C=CC1

| product | barrier (eV) | kind |
|---|---|---|
| C=C/C=C/OC(C)=O | 1.32 ± 0.01 | ring opening |
| C[C@]1(O)O[C@H]2C=C[C@H]21 | 2.88 ± 0.01 |  |
| C1=CC=C1.CC(=O)O | 2.93 ± 0.02 | loss of acetic acid |
| CC(=O)/C=C\CC=O | 3.12 ± 0.02 |  |
| C=C1O[C@@H]2C[C@@H](C2)O1 | 3.16 ± 0.02 |  |
| C=C(O)OC1C=CC1 | 3.20 ± 0.01 | [1,3] hydrogen shift |
| CC(=O)C/C=C\C=O | 3.21 ± 0.01 |  |
| C=C=O.OC1C=CC1 | 3.31 ± 0.01 | loss of ketene |

Start: CCC1=CC(B(O)O)C1

| product | barrier (eV) | kind |
|---|---|---|
| C=C(/C=C\B(O)O)CC | 1.38 ± 0.03 | ring opening |
| CC[C@@]12C[C@@H](C1)B(O)O2 | 2.92 ± 0.03 |  |
| C#CCC.C=CB(O)O | 3.57 ± 0.09 | retro-[2+2] cycloaddition |
| CCC1=CC=C1.OBO | 3.78 ± 0.03 |  |

Start: CC(=O)CC1=CC(Br)C1

| product | barrier (eV) | kind |
|---|---|---|
| C=C(/C=C/Br)CC(C)=O | 1.45 ± 0.03 | ring opening |
| Br.CC(=O)CC1=CC=C1 | 2.70 ± 0.03 | loss of hydrogen bromide |
| C[C@H]1C=C2C[C@@H](Br)[C@@H]2O1 | 3.13 ± 0.09 |  |
| C[C@]1(O)CC2=C[C@H](Br)[C@H]21 | 3.13 ± 0.03 |  |
| C[C@H]1CC2=C[C@@H](Br)[C@@H]2O1 | 3.69 ± 0.03 |  |

Start: COCC1C=C(Br)C1

| product | barrier (eV) | kind |
|---|---|---|
| C=C(Br)/C=C/COC | 1.54 ± 0.02 | ring opening |

Start: CC(=O)CC1=CC(CC(C)=O)C1

| product | barrier (eV) | kind |
|---|---|---|
| C=C(/C=C/CC(C)=O)CC(C)=O | 1.60 ± 0.02 | ring opening |
| CC(=O)CC1=C[C@H]2C[C@@](C)(O)[C@@H]12 | 2.42 ± 0.02 |  |
| C.CC(=O)CC1=CC(C=C=O)C1 | 3.91 ± 0.02 | loss of methane |

Start: COC(=O)C1C=C(c2ccco2)C1

| product | barrier (eV) | kind |
|---|---|---|
| C=C(/C=C/C(=O)OC)c1ccco1 | 1.44 ± 0.02 | ring opening |
| COC(=O)[C@H]1CC2=C3C=C[C@H](O3)[C@H]21 | 3.58 ± 0.02 | ring closure (ring of 5) |